Calculated start, saddle point and product (gas phase, no zero-point energy; machine-learned potential, ±0.8 kcal/mol)

C[O-].N#C/C=C/c1ccccc1 → CO.N#C/[C-]=C/c1ccccc1 (hydrogen transfer between molecules)

22
reactant, positions in Å
C -0.71 0.63 -1.35
C -1.67 0.85 -0.43
C -2.91 1.39 -0.88
N -3.93 1.84 -1.23
C 0.62 0.08 -1.06
C 1.53 -0.07 -2.11
C 2.80 -0.57 -1.90
C 3.19 -0.94 -0.61
C 2.29 -0.80 0.44
C 1.01 -0.29 0.24
H -0.90 0.86 -2.39
H -1.52 0.63 0.68
H 1.22 0.22 -3.11
H 3.49 -0.68 -2.73
H 4.18 -1.34 -0.44
H 2.58 -1.09 1.44
H 0.31 -0.20 1.07
C -2.38 -0.03 2.77
O -1.15 0.22 2.22
H -3.22 0.03 2.04
H -2.66 0.67 3.59
H -2.47 -1.05 3.22

22
transition state, 1.0 kcal/mol above the reactant
C -0.69 0.60 -1.31
C -1.64 0.81 -0.38
C -2.87 1.36 -0.85
N -3.90 1.80 -1.19
C 0.65 0.06 -1.04
C 1.55 -0.09 -2.10
C 2.83 -0.60 -1.89
C 3.23 -0.97 -0.62
C 2.34 -0.83 0.45
C 1.06 -0.32 0.25
H -0.87 0.84 -2.36
H -1.48 0.58 0.89
H 1.24 0.20 -3.09
H 3.51 -0.70 -2.73
H 4.22 -1.37 -0.45
H 2.64 -1.12 1.45
H 0.38 -0.22 1.09
C -2.52 0.06 2.68
O -1.27 0.32 2.15
H -3.32 0.12 1.92
H -2.80 0.77 3.48
H -2.59 -0.95 3.13

22
product, -3.4 kcal/mol relative to the reactant
C -0.66 0.54 -1.36
C -1.58 0.78 -0.40
C -2.82 1.29 -0.84
N -3.89 1.72 -1.09
C 0.68 0.01 -1.11
C 1.58 -0.14 -2.18
C 2.86 -0.64 -1.99
C 3.28 -1.03 -0.72
C 2.39 -0.89 0.35
C 1.12 -0.38 0.16
H -0.86 0.74 -2.42
H -1.38 0.62 1.41
H 1.25 0.16 -3.17
H 3.53 -0.74 -2.84
H 4.27 -1.42 -0.57
H 2.71 -1.19 1.34
H 0.44 -0.29 1.00
C -2.68 0.24 2.79
O -1.36 0.50 2.41
H -3.37 0.33 1.94
H -3.01 0.94 3.57
H -2.79 -0.78 3.20

Changing bonds at start, saddle and product (Å; atoms numbered as listed): C2–H12 1.14, 1.30, 1.83; H12–O19 1.64, 1.30, 1.01